Calculated barriers for different R in [R]C1CO1 with hydrogen bromide (gas phase, no zero-point energy; relative to separate molecules; lowest routes found; ±0.4 kcal/mol)

R = propargyl: Br.C#CCC1CO1 → C#CCC(Br)CO

barrier, kcal/mol
Br.SC1CO1 → OCC(S)Br: 12.1
Br.CC1CO1 → CC(Br)CO: 23.7
Br.C#CCC1CO1 → C#CCC(Br)CO: 26.3
Br.COCC1CO1 → COCC(Br)CO: 27.5
Br.BrC1CO1 → OCC(Br)Br: 28.7
Br.C1CO1 → OCCBr: 29.2
Br.N#CCC1CO1 → N#CCC(Br)CO: 30.6
Br.FC(F)C1CO1 → OCC(Br)C(F)F: 34.6